Isomers by computed energy, kcal/mol (gas phase, no zero-point energy; best shapes found; ±0.7 kcal/mol)

| isomer | energy |
|---|---|
| C[C@H]1C[C@@]1(NPS)[C@H](C)S | 0.0 |
| CCC/C(=P/NS)C(C)S | 11.5 |
| CC(C)/C(=P/NS)C(C)S | 11.9 |
| C/C=C(/PNS)C(C)CS | 16.6 |
| C[C@H]1C[C@@]1(PNS)[C@H](C)S | 22.9 |
| C[C@@H](CNS)C(=P)[C@H](C)S | 28.6 |

| isomer | energy |
|---|---|
| CO[C@]1(F)CC=N[C@@]1(C)F | 0.0 |
| C[C@@]1(F)N2CC[C@@]1(F)OC2 | 0.4 |
| [C-]#[N+][C@@](C)(F)[C@](C)(F)OC | 17.1 |

| isomer | energy |
|---|---|
| C=C(C)/N=C/c1cccs1 | 0.0 |
| CC1=N/C(=C2/C=CCS2)C1 | 21.5 |
| C=C(C)N=C=C1C=CCS1 | 30.3 |
| C=C(C)N=C=C=C/C=C\S | 56.0 |
| CC1=NC2=C3SC[C@H](C1)[C@H]23 | 57.3 |
| C=C(C)N=C=C=CCC=S | 62.4 |
| C[C@]12C[C@H]3C=C(SC3)C1=N2 | 85.0 |

| isomer | energy |
|---|---|
| CCCC/N=C\c1ccccc1 | 0.0 |
| C/C=C\CNCc1ccccc1 | 6.4 |
| CCC1CN1Cc1ccccc1 | 12.4 |